Calculated relative energies of isomers, eV (gas phase, no zero-point energy; best shapes found; ±0.03 eV)

C=CC1=C[C@@]2(N)[C@@H](C)P2C1 < CC1PCC2=CCC2=C1N < C=CC1=C=C(N)C(C)PC1 < C/C=C1/C2=C(N)[C@@H](C)P[C@@H]21
0.00, 0.49, 1.23, 1.95